Calculated reactions (electronic energies, gas phase; relative to separate molecules; machine-learned potential)

Start: C=CC#N.C=CC(=C)C

| product | barrier (kcal/mol) |
|---|---|
| CC1=CCC(C#N)CC1 | 19.7 ± 0.6 |
| CC1=CCCC(C#N)C1 | 20.0 ± 0.6 |
| C=CC1=NCC=C(C)C1 | 31.2 ± 0.6 |
| C=CC1=NCC(C)=CC1 | 31.9 ± 0.6 |
| C=CC(=C)CC(=N)C=C | 36.9 ± 0.6 |
| C=C(C)C1CC=C=NC1 | 41.8 ± 0.6 |
| C=C=C(C)CC(C)C#N | 42.6 ± 0.6 |
| C=CC1(C)CC=C=NC1 | 46.5 ± 0.6 |
| C=C=C=NC(C)(C)C=C | 51.9 ± 0.7 |
| C=C=C=NCCC(=C)C | 55.2 ± 0.6 |
| C=C=C=NCC(C)C=C | 57.0 ± 0.6 |

Start: C=CC(=C)C.N#CCCl

| product | barrier (kcal/mol) |
|---|---|
| CC1=CCN=C(CCl)C1 | 27.0 ± 0.6 |
| CC1=CCC(CCl)=NC1 | 27.9 ± 0.7 |
| C=CC(=C)CC(=N)CCl | 34.0 ± 0.6 |
| C=C(C)C(C)N=C=CCl | 41.1 ± 0.6 |
| C=CC(C)(C)N=C=CCl | 41.3 ± 0.6 |
| C=C=C(C)CC(=N)CCl | 41.5 ± 0.6 |
| CC(C)=CCC(Cl)C#N | 44.0 ± 2.1 |
| C=CC(=C)C/N=C/CCl | 44.6 ± 0.6 |
| C=C(C)CCN=C=CCl | 47.4 ± 0.7 |
| C=CC(C)CN=C=CCl | 48.8 ± 0.7 |

Start: C=CC(=C)C.CC(=O)C#N

| product | barrier (kcal/mol) |
|---|---|
| CC(=O)C1=NCC=C(C)C1 | 23.2 ± 0.7 |
| CC(=O)C1=NCC(C)=CC1 | 23.9 ± 0.7 |
| C=C(C)CCOC(=C)C#N | 41.4 ± 0.7 |
| C=CC1(C)CN=C=C(C)O1 | 52.5 ± 0.7 |
| C=C(C)C1CN=C=C(C)O1 | 55.4 ± 0.7 |

Start: C=CC(=C)C.C[Si](C)(C)C#N

| product | barrier (kcal/mol) |
|---|---|
| CC1=CCN=C([Si](C)(C)C)C1 | 31.5 ± 0.8 |
| CC1=CCC([Si](C)(C)C)=NC1 | 32.9 ± 0.8 |
| C=CC(=C)CC(=N)[Si](C)(C)C | 39.9 ± 0.8 |
| C=CC(=C)C/N=C/[Si](C)(C)C | 49.8 ± 0.8 |
| C=C(C)CCC[Si](C)(C)C#N | 86.0 ± 0.8 |

Start: CS.N#Cc1ccc(N)cc1

| product | barrier (kcal/mol) |
|---|---|
| CSC(=N)c1ccc(N)cc1 | 48.7 ± 0.8 |
| CSC1CC(N)=CC=C1C#N | 55.9 ± 0.8 |
| CS[C@@H]1C=C(N)C=C[C@H]1C#N | 57.7 ± 0.8 |
| N=C(CS)c1ccc(N)cc1 | 93.8 ± 0.8 |

Start: CC#N.CS

| product | barrier (kcal/mol) |
|---|---|
| CSC(C)=N | 49.9 ± 0.3 |
| C[C]NSC | 62.4 ± 0.3 |
| C=C=N.CS | 75.2 ± 0.4 |
| C/N=C(/C)S | 88.6 ± 2.0 |
| C#N.CSC | 91.4 ± 2.0 |
| CC(=N)CS | 92.6 ± 0.4 |
| C.[C-]#[N+]SC | 114.4 ± 0.4 |

Start: CS.N#CN

| product | barrier (kcal/mol) |
|---|---|
| CSC(=N)N | 46.0 ± 0.3 |
| CSN[C]N | 48.0 ± 0.4 |
| CSC#N.N | 50.5 ± 0.3 |
| C/N=C(/N)S | 83.3 ± 2.0 |
| N=C(N)CS | 84.3 ± 0.4 |
| N.N#CCS | 88.2 ± 0.3 |

Start: CS.N#CCN

| product | barrier (kcal/mol) |
|---|---|
| CSC(=N)CN | 47.4 ± 0.4 |
| CSN[C]CN | 57.4 ± 0.5 |
| CSCC#N.N | 66.1 ± 2.0 |
| C/N=C(\S)CN | 86.6 ± 0.5 |